Easiest reactions found, calculated (gas phase, no zero-point energy; products apart; closed-shell steps only; from a machine-learned potential, ±0.02 eV)

{"reactant": "C=CCCCCNO", "reactions_ev": [{"product": "ON1CCCCCC1", "reaction_energy": -0.58, "barrier": 2.47}, {"product": "C=CCCCC=N.O", "reaction_energy": -1.13, "barrier": 2.63, "type": "loss of water"}]}